Calculated start, saddle point and product (electronic energies, gas phase; ±3 kJ/mol)

CB1NC=C(Cl)C1=C=O → C[BH-]1N=CC(Cl)=C1C#[O+] ([1,2] hydrogen shift)

Start (Å)
C -1.624 -1.241 -0.480
B -0.481 -0.316 0.053
N -0.339 0.205 1.368
C 0.797 1.019 1.500
C 1.460 1.087 0.330
Cl 2.907 1.956 0.036
C 0.760 0.287 -0.669
C 1.110 0.102 -1.928
O 1.375 -0.090 -3.034
H -2.300 -0.685 -1.132
H -2.224 -1.662 0.327
H -1.231 -2.069 -1.070
H -0.940 0.053 2.156
H 1.056 1.495 2.430

Saddle point (Å), 262 kJ/mol above the start
C -1.746 -1.036 -0.477
B -0.503 -0.358 0.221
N -0.547 0.488 1.431
C 0.529 1.289 1.473
C 1.338 1.170 0.347
Cl 2.807 2.012 0.108
C 0.826 0.168 -0.504
C 1.347 -0.237 -1.657
O 1.727 -0.638 -2.662
H -2.266 -0.321 -1.118
H -2.460 -1.392 0.263
H -1.459 -1.884 -1.099
H -0.032 -1.025 1.235
H 0.765 1.907 2.327

Product (Å), +219 kJ/mol from the start
C -1.724 -0.752 -0.466
B -0.416 -0.650 0.456
N -0.491 0.402 1.546
C 0.412 1.302 1.446
C 1.296 1.111 0.298
Cl 2.591 2.167 -0.048
C 0.929 -0.003 -0.400
C 1.495 -0.494 -1.502
O 1.880 -1.015 -2.444
H -2.002 0.207 -0.907
H -2.566 -1.093 0.138
H -1.595 -1.472 -1.277
H -0.029 -1.701 0.919
H 0.544 2.135 2.128

Bond lengths, start to saddle to product (Å; atoms in order): N3–H13 1.00, 1.61, 2.24; B2–H13 2.18, 1.30, 1.21


C=C(Br)[C@@H]1OC[C@H]1CO → C=C(Br)/C=C/CO.C=O (retro-[2+2] cycloaddition)

Start (Å)
C 1.396 -0.613 -2.437
C 1.472 -0.359 -1.135
Br 2.911 -1.045 -0.111
C 0.469 0.440 -0.374
O 1.058 1.497 0.412
C 0.553 0.928 1.641
C -0.165 -0.190 0.879
C -1.668 -0.127 0.911
O -2.151 -1.027 -0.074
H 0.571 -0.203 -3.004
H 2.126 -1.221 -2.948
H -0.258 0.832 -1.090
H -0.094 1.631 2.169
H 1.364 0.604 2.291
H 0.181 -1.198 1.096
H -1.997 0.896 0.699
H -2.028 -0.402 1.906
H -3.108 -1.009 -0.066

Saddle point (Å), 233 kJ/mol above the start
C 1.774 -0.520 -2.464
C 1.425 -0.585 -1.140
Br 2.658 -1.431 0.040
C 0.248 -0.072 -0.608
O 0.403 2.109 0.695
C 0.494 0.997 1.516
C -0.203 -0.168 0.822
C -1.708 -0.027 0.916
O -2.293 -1.086 0.175
H 1.095 -0.049 -3.159
H 2.706 -0.919 -2.827
H -0.426 0.386 -1.321
H 0.075 1.285 2.494
H 1.544 0.746 1.698
H 0.097 -1.124 1.257
H -2.002 0.945 0.514
H -2.009 -0.074 1.967
H -3.245 -0.981 0.190

Product (Å), +25 kJ/mol from the start
C 2.260 -0.398 -2.043
C 1.515 -0.758 -0.993
Br 2.305 -1.835 0.355
C 0.126 -0.361 -0.814
O -0.058 2.242 1.985
C 0.927 1.594 1.734
C -0.666 -0.676 0.216
C -2.053 -0.157 0.366
O -2.898 -1.255 0.684
H 1.818 0.218 -2.813
H 3.287 -0.705 -2.152
H -0.260 0.261 -1.615
H 1.237 0.742 2.358
H 1.568 1.823 0.869
H -0.303 -1.314 1.012
H -2.373 0.336 -0.556
H -2.065 0.585 1.171
H -3.734 -0.910 0.999

Changing bonds at start, saddle and product (Å; atoms numbered as listed): C4–O5 1.44, 2.55, 3.83; C6–C7 1.53, 1.52, 3.16


O=C1C2=CC=CC1CN2 → O=C=C1C=CC=CCN1 (ring opening)

Start (Å)
O -1.564 -2.051 -0.215
C -0.761 -1.162 -0.133
C 0.116 -0.521 -1.184
C -0.125 0.777 -1.464
C -1.034 1.425 -0.503
C -0.963 0.936 0.756
C -0.224 -0.379 1.039
C 1.314 -0.422 0.667
N 1.450 -0.898 -0.762
H 0.602 1.368 -2.007
H -1.591 2.324 -0.725
H -1.516 1.397 1.564
H -0.441 -0.768 2.027
H 1.760 0.567 0.733
H 1.834 -1.106 1.333
H 1.549 -1.907 -0.765

Saddle point (Å), 141 kJ/mol above the start
O -1.807 -1.770 -0.288
C -0.924 -1.011 -0.344
C 0.179 -0.511 -1.234
C -0.030 0.848 -1.438
C -0.923 1.378 -0.475
C -0.955 0.712 0.774
C -0.001 -0.231 1.273
C 1.379 -0.359 0.716
N 1.398 -0.970 -0.712
H 0.513 1.428 -2.173
H -1.594 2.210 -0.649
H -1.824 0.882 1.403
H -0.239 -0.713 2.208
H 1.829 0.621 0.561
H 2.007 -0.957 1.370
H 1.402 -1.981 -0.633

Product (Å), -104 kJ/mol from the start
O -0.069 -2.018 -3.268
C -0.147 -1.428 -2.273
C -0.256 -0.771 -1.116
C -0.984 0.476 -1.051
C -1.052 1.309 0.012
C -0.348 1.226 1.284
C 0.701 0.450 1.609
C 1.342 -0.563 0.705
N 0.395 -1.419 -0.025
H -1.546 0.746 -1.937
H -1.701 2.167 -0.097
H -0.701 1.914 2.042
H 1.110 0.545 2.607
H 1.969 -0.073 -0.041
H 1.995 -1.212 1.290
H -0.300 -1.770 0.619

Changing bonds at start, saddle and product (Å; atoms numbered as listed): C2–C7 1.51, 2.02, 4.39